Easiest reactions found, calculated (gas phase, electronic energies; reactants and products apart; ±0.5 kcal/mol)

reaction, barrier, reaction energy (kcal/mol)
FC1C=CCC1.[SiH4] -> C1=CCCC1.F[SiH3] | 50 | -47
FC1C=CCC1.[SiH4] -> F[C@H]1CC[C@H]([SiH3])C1 | 53 | -28
FC1C=CCC1.[SiH4] -> F[C@H]1CCC[C@@H]1[SiH3] | 54 | -28
FC1C=CCC1.[SiH4] -> F[C@H]1C=CC[C@@H]1[SiH3].[H][H] | 80 | 7
FC1C=CCC1.[SiH4] -> FC1([SiH3])C=CCC1.[H][H] | 81 | 9
O=C1C=C2CC[C@H](N2)[C@@H]1F -> N=C(C=C=O)CC/C=C/F | 41 | -7
O=C1C=C2CC[C@H](N2)[C@@H]1F -> OC(=C\F)/C=C1/CCC=N1 | 44 | -20
O=C1C=C2CC[C@H](N2)[C@@H]1F -> [O-]C1=CC2=CC[C@H]([NH2+]2)[C@@H]1F | 73 | 42
O=C1C=C2CC[C@H](N2)[C@@H]1F -> OC1=CC2=CC[C@H](N2)[C@@H]1F | 77 | 17
C=CC=C.CP(C)C1C=CCC1 -> CP(C)[C@H]1CC[C@@H]2CC=CC[C@@H]21 | 26 | -41
C=CC=C.CP(C)C1C=CCC1 -> C=CCC[C@H]1C=CC[C@@H]1P(C)C | 36 | -20
O=C(O)C1C=CCC1.O=CO -> O=COC(O)(O)C1C=CCC1 | 14 | 2
O=C(O)C1C=CCC1.O=CO -> O=C(O)C1=CC(C(O)O)CC1 | 42 | -6
O=C(O)C1C=CCC1.O=CO -> O=C(O)[C@H]1CC=C[C@@H]1C(O)O | 42 | -4
O=C(O)C1C=CCC1.O=CO -> O=C(OC(O)O)C1C=CCC1 | 43 | 0
O=C(O)C1C=CCC1.O=CO -> O=C(O)[C@H]1CC=C[C@@H]1OCO | 56 | 8